Calculated reaction energies (gas phase, no zero-point energy; reactants and products apart; closed-shell steps only; machine-learned potential, ±0.6 kcal/mol)

**C=C(Cl)C=N**

| product | reaction energy (kcal/mol) |
|---|---|
| ClC1=CNC1 | 22 |
| CC1(Cl)C=N1 | 22 |
| C#CC=N.Cl | 34 |
| C=C=C=N.Cl | 40 |
| C#N.C=CCl | 13 |


**CC(=O)CCN(C)P**

| product | reaction energy (kcal/mol) |
|---|---|
| CC1CCN(C)PO1 | -24 |
| C/C(O)=C\CN(C)P | 11 |
| C=C(O)CCN(C)P | 11 |
| CC=O.CN1CCP1 | 22 |
| CCN(P)CC(C)=O | -1 |


**C[SiH2]C(C)(C)CCN**

| product | reaction energy (kcal/mol) |
|---|---|
| C=CC(C)(C)[SiH2]C.N | 12 |
| CCC(C)(C)[SiH](C)N | -31 |
| C.C=C(CCN)[SiH2]C | 18 |
| C.C=C(C)[SiH2]C.C=N | 39 |
| C[SiH2]C(N)CC(C)C | 2 |


**C/C=N\Cl.C=C(F)C1=NN1**

| product | reaction energy (kcal/mol) |
|---|---|
| CC1N(Cl)CC(F)=C2NN21 | -8 |
| C=CN(Cl)C(C)(F)C1=NN1 | -10 |
| C=CN(Cl)CC(F)C1=NN1 | -5 |


**CCC(C)(C=N)/C(N)=C\O**

| product | reaction energy (kcal/mol) |
|---|---|
| CC[C@]1(C)[C@H](N)[C@]1(N)C=O | 1 |
| CC[C@]1(C)C(N)=CO[C@@H]1N | -10 |
| CC/C(C)=C\N.N=C=CO | 38 |
| CC[C@]1(C)CN[C@]1(N)C=O | -1 |
| CC[C@](C)(C=N)[C@H](N)C=O | -6 |


**O=CCC1CSCN1O**

| product | reaction energy (kcal/mol) |
|---|---|
| O.O=CCC1CSC=N1 | -31 |
| O/C=C/C1CSCN1O | 10 |
| O.O=CCC1=NCSC1 | -28 |
| C1=NCSC1.O=CCO | -13 |
| [CH2-][S+]1CC(CC=O)NO1 | 43 |
| O=CCCCSCN=O | 20 |


**CC1=CCSCC1(Cl)C#N**

| product | reaction energy (kcal/mol) |
|---|---|
| CC1=C(C#N)CSC=C1.Cl | 4 |
| CC1=CCSC1(C#N)CCl | -3 |
| C=C[C@H](C)[C@](Cl)(C#N)C=S | 25 |
| C=C[C@H](C)[C@@](Cl)(C#N)C=S | 24 |
| C/C=C(/C)C(Cl)(C#N)C=S | 26 |
| ClC12[C]NCC1=CCSC2 | 35 |


**C=C1N/C1=C\C**

| product | reaction energy (kcal/mol) |
|---|---|
| C=C1C(=N)C1C | -3 |
| C=C=N/C=C/C | -23 |
| C/C=C1/C2CN12 | 8 |


**CC(C)=C(N)CCO**

| product | reaction energy (kcal/mol) |
|---|---|
| C=C(N)C(C)C.C=O | 20 |
| CC(C)C(=N)CCO | -5 |
| CC(C)=C([NH3+])[CH-]CO | 56 |
| C=O.CC(C)=C(C)N | 20 |


**OC#C[SiH3]**

| product | reaction energy (kcal/mol) |
|---|---|
| O=C=C=[SiH2].[H][H] | 24 |
| OC=C=[SiH2] | 11 |
| O=C=C[SiH3] | -30 |


**N#C[C@H]1O[C@@H]1O.NC(N)=C=O**

| product | reaction energy (kcal/mol) |
|---|---|
| NC(N)=C([O-])[N+]#C[C@H]1O[C@@H]1O | 5 |
| N#C[C@@H]1[C@@H](O)OC(=O)C1(N)N | -81 |
| NC(N)C(=O)N=C=C1OC1O | 2 |


**CC1=NC=C(F)C1**

| product | reaction energy (kcal/mol) |
|---|---|
| CC1C=C(F)C=N1 | 0 |
| CC1=CC(F)C=N1 | 4 |
| C=C1CC(F)C=N1 | 1 |